Calculated relative energies of isomers, kcal/mol (electronic energies, gas phase; best shapes found; machine-learned potential)

isomer,energy
C=C(/C=C/CC)OC=O,0.0
C=C(/C=C\CC)OC=O,2.4 ± 0.4
CCC=C=C1COCO1,31.8 ± 0.4
CCC=C=C(C=O)OC,32.0 ± 0.4
C/C=C/C#CCOCO,37.4 ± 0.4

---

isomer,energy
O=C1OC=NCC1P,0.0
O=C1[C@H](P)C=N[C@H]1O,14.8 ± 0.6
O=C1[C@H](P)CN2O[C@@H]12,57.2 ± 0.6
OC1=C(P)CN2OC12,63.9 ± 0.6
O[C@@]12P[C@@H]1CN1O[C@H]12,67.5 ± 0.6

---

isomer,energy
C[C@@H]1O[C@@H](N)[C@H](C)[C@@](C)(Cl)O1,0.0
C[C@H](O)O[C@](C)(Cl)[C@@H](C)C=N,13.9 ± 0.8
C[C@H](N)O[C@](C)(Cl)[C@@H](C)C=O,13.9 ± 0.8
C/C(Cl)=C(/C)[C@H](N)O[C@@H](C)O,17.3 ± 0.8
C=CO[C@](C)(Cl)[C@@H](C)[C@H](N)O,26.0 ± 0.8

---

isomer,energy
C=CC(=C)C(=O)OCC,0.0
C=C1C=CC1(O)OCC,36.6 ± 0.4
C=C1C[C@@H]2O[C@]12OCC,52.1 ± 0.4
CCO[C@@]12O[C@@H]1C=C2C,63.9 ± 0.4
CCOC1=CC=C1CO,73.0 ± 0.4